Lowest calculated barriers found (gas phase, electronic energies; reactants and products apart; closed-shell steps only; machine-learned potential)

Reactions of C/C(O)=C(/CO)C(=O)O

| product | barrier (eV) | reaction energy (eV) |
|---|---|---|
| C=C(C(C)=O)C(=O)O.O | 1.14 ± 0.02 | 0.32 ± 0.02 |
| CC(=O)C(CO)C(=O)O | 2.52 ± 0.02 | -0.14 ± 0.02 |
| C=C(O)C(=C=O)CO.O | 2.71 ± 0.02 | 1.79 ± 0.02 |
| C/C(O)=C1/COC1(O)O | 2.72 ± 0.02 | 1.34 ± 0.02 |
| C/C(O)=C1/COC1=O.O | 2.80 ± 0.02 | 1.05 ± 0.02 |
| C/C(O)=C\C(=O)O.C=O | 3.89 ± 0.02 | 0.88 ± 0.02 |

* * *

Reactions of C=C(C)C(=O)CCC1=C2[CH-][NH+]21

| product | barrier (eV) | reaction energy (eV) |
|---|---|---|
| C=C(C)C(=O)CCC1=C=CN1 | 0.14 ± 0.10 | -0.55 ± 0.10 |
| C=C(C)[C@@]1(O)CCC2=[N+]3[CH-][C@@]231 | 0.41 ± 0.03 | -1.00 ± 0.03 |
| C#CC(=N)CCC(=O)C(=C)C | 0.54 ± 0.03 | -4.11 ± 0.03 |

* * *

Reactions of CC#CC(NC)N(C)C

| product | barrier (eV) | reaction energy (eV) |
|---|---|---|
| CC1=[C-]C(N(C)C)[NH+]1C | 2.36 ± 0.03 | 2.14 ± 0.03 |
| C=C=[C-]C([NH2+]C)N(C)C | 2.58 ± 0.03 | 2.26 ± 0.03 |

* * *

Reactions of C=C[C@@H](F)[C@@](C)(O)CO

| product | barrier (eV) | reaction energy (eV) |
|---|---|---|
| C/C=C/F.CC(=O)CO | 1.95 ± 0.03 | 0.49 ± 0.03 |
| C/C=C\F.CC(=O)CO | 2.16 ± 0.03 | 0.47 ± 0.03 |
| C/C(O)=C/O.C/C=C/F | 2.65 ± 0.03 | 0.92 ± 0.03 |
| C[C@H]1OC[C@](C)(O)[C@@H]1F | 2.72 ± 0.03 | -0.49 ± 0.03 |
| C[C@]1(O)COCC[C@H]1F | 3.07 ± 0.03 | -0.61 ± 0.03 |
| C[C@@]1(CO)OCC[C@H]1F | 3.20 ± 0.03 | -0.40 ± 0.03 |
| C.C=CC(F)C(=O)CO | 3.84 ± 0.03 | 0.52 ± 0.03 |
| C=CCF.CC(=O)CO | 3.90 ± 0.03 | 0.60 ± 0.03 |

* * *

Reactions of C[C@@H]1O[C@H]2C[C@@H]1N(C)C2

| product | barrier (eV) | reaction energy (eV) |
|---|---|---|
| C[C@H](O)[C@@H]1CC=CN1C | 3.10 ± 0.03 | -0.08 ± 0.03 |
| C=NC[C@@H]1CC[C@H](C)O1 | 3.24 ± 0.09 | 0.01 ± 0.03 |
| CC1=CN(C)CC(C)O1 | 3.48 ± 0.09 | -0.07 ± 0.03 |

* * *

Reactions of NC1=C(F)CCC(=S)N1

| product | barrier (eV) | reaction energy (eV) |
|---|---|---|
| [NH3+]C1=C(F)CCC([S-])=N1 | 2.30 ± 0.03 | 1.80 ± 0.03 |
| NC1=[NH+]C([S-])=CCC1F | 2.34 ± 0.03 | 0.76 ± 0.03 |
| NC1=[NH+]C([S-])CC=C1F | 2.84 ± 0.03 | 1.15 ± 0.03 |
| N=C1N[C@@]2(S)CC[C@@]12F | 2.99 ± 0.03 | 1.45 ± 0.03 |
| [NH-]C1=C(F)CCC(=S)[NH2+]1 | 3.24 ± 0.03 | 2.63 ± 0.03 |
| NC1=NC(=S)CCC1F | 3.44 ± 0.03 | -0.16 ± 0.03 |
| F.N=C1C=CCC(=S)N1 | 3.66 ± 0.03 | -0.06 ± 0.03 |

* * *

Reactions of C=C=C(NC)C(N)O

| product | barrier (eV) | reaction energy (eV) |
|---|---|---|
| C=C=C(C=O)NC.N | 1.65 ± 0.02 | 0.49 ± 0.02 |
| CC#CNC.NC=O | 2.04 ± 0.02 | 0.21 ± 0.02 |
| C=C=C(C=N)NC.O | 2.25 ± 0.02 | 0.40 ± 0.02 |
| CC#CNC.N=CO | 2.28 ± 0.02 | 0.68 ± 0.02 |
| CNC1=C(C)OC1N | 3.21 ± 0.03 | -0.11 ± 0.02 |

* * *

Reactions of C=C1CC=C(Cl)C(=C=O)O1

| product | barrier (eV) | reaction energy (eV) |
|---|---|---|
| O=C=C=C(Cl)C1CC(=O)C1 | 2.07 ± 0.09 | 0.14 ± 0.03 |
| O=C1C[C@@]23CC=C(Cl)[C@@]12O3 | 2.09 ± 0.04 | 0.59 ± 0.03 |
| C=C1C=CC(Cl)=C(C=O)O1 | 2.33 ± 0.03 | -0.74 ± 0.03 |
| C=C1CC2C(=O)C(=C2Cl)O1 | 2.57 ± 0.03 | 2.18 ± 0.03 |

* * *

Reactions of CC1=C(Br)N(C)O1.SC/N=N\S

| product | barrier (eV) | reaction energy (eV) |
|---|---|---|
| CN1O[C@@](C)(N(CS)N=S)[C@@H]1Br | 1.20 ± 0.04 | -1.31 ± 0.04 |
| CN1O[C@@](C)(SC/N=N\S)[C@@H]1Br | 1.47 ± 0.04 | -1.19 ± 0.04 |
| CN1O[C@@](C)(N(S)/N=C/S)[C@@H]1Br | 1.53 ± 0.04 | -1.17 ± 0.04 |
| C=C1ON(C)C1(Br)N(S)NCS | 1.59 ± 0.04 | -0.83 ± 0.04 |

* * *

Reactions of CNOC(C)(O)N(C)O

| product | barrier (eV) | reaction energy (eV) |
|---|---|---|
| C=N.CN(O)C(C)(O)O | 2.57 ± 0.03 | -0.76 ± 0.03 |

* * *

Reactions of C[C@@](N)(OCF)[C@H](O)CO

| product | barrier (eV) | reaction energy (eV) |
|---|---|---|
| C=O.CC(=N)C(O)CO.F | 1.56 ± 0.03 | 1.17 ± 0.03 |
| CC(N)(/C=C\O)OCF.O | 3.19 ± 0.03 | 0.43 ± 0.03 |
| CC([NH3+])(OCF)[C-](O)CO | 3.38 ± 0.03 | 2.97 ± 0.03 |
| C=C(O)C(C)(N)OCF.O | 3.45 ± 0.03 | 0.57 ± 0.03 |
| CC(N)(C=O)OCF.CO | 4.34 ± 0.03 | 0.86 ± 0.03 |

* * *

Reactions of O=C(O)C1=NC1.P[C@@]12CN[C@@H]1C2

| product | barrier (eV) | reaction energy (eV) |
|---|---|---|
| O[C@H](OP[C@@]12CN[C@@H]1C2)C1=NC1 | 2.95 ± 0.04 | -0.44 ± 0.04 |